Calculated relative energies of isomers, kcal/mol (gas phase, no zero-point energy; best shapes found; from a machine-learned potential)

CC(O)(Cl)C(=O)/C=C/O  0.0
C=C(Cl)C(=O)C(O)CO  12.4 ± 0.6
C[C@]1(Cl)O[C@H](CO)C1=O  17.4 ± 0.6
CC(=O)[C@](O)(Cl)[C@@H]1CO1  18.5 ± 0.6
CC(=O)[C@@]1(Cl)O[C@H]1CO  22.1 ± 0.6
CC1(Cl)OC(CO)=C1O  36.6 ± 0.6

CC(C)=C(C)O/C=N\NC=O  0.0
CC(C)=C(C)OC1NN=CO1  1.1 ± 0.8
CC(C)=C(C)OC1NN[C]O1  32.9 ± 0.8

SCC1CCCO1  0.0
CCCOC1CS1  14.6 ± 0.5
C=C(S)OCCC  15.0 ± 0.5
CCCO/C=C/S  17.8 ± 0.5
CCCOCC=S  20.3 ± 0.5

CP1O[C@]2(C)C[C@H]1CN2  0.0
C=C1CC(CN)P(C)O1  11.1 ± 0.6
C=PC(CN)CC(C)=O  32.8 ± 0.6
C=C=CC(CN)P(C)O  36.0 ± 0.6
C#CCC(CN)P(C)O  36.4 ± 0.6
C=C(O)C/C(CN)=P/C  40.1 ± 0.6
C=PC(CN)CC(=C)O  45.0 ± 0.6
CP1O[C@H]2CNC[C@H]1C2  92.6 ± 0.6

CCC(=S)/C(N)=C/S  0.0
CC/C(S)=C(\N)C=S  3.4 ± 0.6
C/C=C(S)/C(N)=C/S  5.2 ± 0.6
CCC(=S)C(=[NH2+])C[S-]  22.2 ± 2.1
CC[C@]1(S)C(=N)[C@H]1S  31.3 ± 0.6

N/C=C/OCO[SiH3]  0.0
N/C=C(\[SiH3])OCO  19.0 ± 0.5
N=CC([SiH3])OCO  20.3 ± 0.5